Computed reactant, transition state and product (electronic energies, gas phase; from a machine-learned potential, ±0.4 kcal/mol)

CC(C)CN[O-] → C[C-](C)CNO ([1,4] hydrogen shift)

Reactant (Å):
C -0.24 0.29 -1.16
N -1.58 0.84 -1.26
O -1.66 2.01 -0.45
C 0.34 0.17 0.25
C -0.59 -0.62 1.16
C 1.73 -0.44 0.21
H -0.24 -0.70 -1.64
H 0.43 0.95 -1.74
H -2.20 0.14 -0.83
H 0.38 1.19 0.64
H -0.76 -1.63 0.76
H -0.18 -0.72 2.16
H -1.55 -0.10 1.22
H 2.19 -0.48 1.20
H 2.39 0.13 -0.45
H 1.69 -1.46 -0.18

Transition state (Å), 18.4 kcal/mol above it:
C -0.35 0.13 -1.15
N -1.49 1.10 -1.15
O -1.09 2.14 -0.26
C 0.25 0.08 0.23
C -0.46 -0.95 1.09
C 1.74 -0.19 0.21
H -0.74 -0.83 -1.54
H 0.39 0.52 -1.86
H -2.24 0.61 -0.64
H -0.34 1.47 0.32
H -0.29 -1.99 0.74
H -0.12 -0.91 2.14
H -1.54 -0.79 1.11
H 2.18 -0.11 1.21
H 2.26 0.53 -0.43
H 1.99 -1.21 -0.16

Product (Å), at 17.0 kcal/mol:
C -0.30 0.18 -1.09
N -1.51 1.04 -1.15
O -1.18 2.23 -0.41
C 0.29 0.09 0.29
C -0.46 -0.95 1.10
C 1.75 -0.29 0.22
H -0.61 -0.80 -1.52
H 0.43 0.63 -1.78
H -2.19 0.57 -0.55
H -0.51 1.82 0.24
H -0.35 -1.98 0.66
H -0.09 -1.00 2.13
H -1.53 -0.75 1.16
H 2.21 -0.32 1.21
H 2.32 0.42 -0.39
H 1.91 -1.30 -0.23

Changing bonds at start, saddle and product (Å; atoms numbered as listed): C4–H10 1.09, 1.51, 1.91; O3–H10 2.46, 1.16, 1.01